Computed reactant, transition state and product (gas phase, electronic energies; machine-learned potential, ±0.03 eV)

CNC(CF)CN1CC1 → C=C(CN1CC1)NC.F (loss of hydrogen fluoride)

Start (Å)
C -0.3 -0.9 -2.3
N -0.9 -0.8 -0.9
C -1.0 0.5 -0.4
C -2.0 0.6 0.7
F -3.3 0.3 0.1
C 0.4 1.0 0.1
N 0.7 0.3 1.4
C 2.1 0.3 1.7
C 1.5 -0.9 1.2
H -0.8 -0.2 -3.0
H 0.7 -0.7 -2.2
H -0.4 -1.9 -2.6
H -1.9 -1.2 -1.0
H -1.3 1.2 -1.2
H -2.0 1.6 1.2
H -1.8 -0.2 1.5
H 1.2 0.9 -0.6
H 0.3 2.1 0.4
H 2.4 0.4 2.8
H 2.8 0.8 1.0
H 1.3 -1.7 1.9
H 1.7 -1.2 0.2

Saddle point (Å), 2.82 eV above the start
C -0.4 -1.0 -2.2
N -0.8 -1.1 -0.8
C -0.9 0.2 -0.1
C -2.1 0.5 0.6
F -2.9 1.6 -0.8
C 0.4 0.9 0.3
N 0.9 0.3 1.5
C 2.3 0.4 1.7
C 1.7 -0.9 1.3
H -1.0 -0.4 -2.8
H 0.6 -0.6 -2.2
H -0.3 -2.0 -2.6
H -1.7 -1.6 -0.7
H -1.6 1.0 -0.8
H -2.1 1.3 1.3
H -2.9 -0.1 0.6
H 1.1 0.8 -0.5
H 0.2 1.9 0.5
H 2.6 0.6 2.7
H 2.8 1.0 0.9
H 1.7 -1.6 2.0
H 1.9 -1.2 0.3

Product (Å), +0.17 eV from the start
C -0.3 -1.1 -1.9
N -0.9 -1.1 -0.6
C -1.0 0.1 0.2
C -2.2 0.5 0.7
F -2.4 1.6 -2.1
C 0.2 0.8 0.4
N 1.0 0.2 1.5
C 2.4 0.5 1.5
C 1.9 -0.8 1.2
H -0.6 -0.4 -2.5
H 0.8 -1.0 -1.7
H -0.4 -2.1 -2.3
H -1.8 -1.6 -0.6
H -2.3 1.3 -1.2
H -2.2 1.3 1.4
H -3.1 -0.1 0.6
H 0.9 0.9 -0.5
H 0.0 1.8 0.7
H 2.8 0.7 2.5
H 2.8 1.2 0.7
H 2.0 -1.6 1.9
H 2.0 -1.1 0.1

Bond lengths, start to saddle to product (Å; atoms in order): C3–H14 1.10, 1.29, 2.23; C4–F5 1.40, 1.95, 2.99; F5–H14 2.56, 1.38, 0.93